Easiest computed reactions found for N#C/C=C\Cl, by partner (gas phase, no zero-point energy; relative to separate molecules; from a machine-learned potential)

barrier and reaction energy in eV
borane → BC(C#N)CCl   -0.16 ± 0.02   -1.47 ± 0.02
formaldehyde oxide → Cl/C=C\C1=NCOO1   -0.12 ± 0.02   -2.38 ± 0.02
cyclopentadiene → N#C[C@@H]1[C@H](Cl)[C@@H]2C=C[C@H]1C2   0.69 ± 0.03   -1.26 ± 0.03
1-methoxybutadiene → CO[C@@H]1C=CC[C@@H](Cl)[C@H]1C#N   0.87 ± 0.03   -1.82 ± 0.03
2-methoxybutadiene → COC1=CC[C@@H](C#N)[C@@H](Cl)C1   0.98 ± 0.03   -1.86 ± 0.03
aniline → N#C[C@@H]1[C@H](Cl)[C@H]2C=C[C@]1(N)C=C2   1.20 ± 0.04   0.17 ± 0.04
methyl vinyl ether → CO[C@@H]1C[C@H](Cl)C=C=N1   1.38 ± 0.03   0.49 ± 0.03
phenol → N=C(/C=C\Cl)C1C=CC=CC1=O   1.43 ± 0.04   0.53 ± 0.04
methylamine → CNC(Cl)CC#N   1.60 ± 0.02   -1.18 ± 0.02
hydrogen chloride → N#CCC(Cl)Cl   2.01 ± 0.02   -0.65 ± 0.02